Calculated reactions, lowest barriers found (gas phase, no zero-point energy; products apart; machine-learned potential)

reactant: C[C@@H]1[C@@H](O)OC1(C)C
product: CC(C=O)C(C)(C)O
barrier: 41.4 ± 0.3 kcal/mol
reaction energy: -9.3 ± 0.3 kcal/mol

reactant: C[C@@H]1[C@@H](O)OC1(C)C
product: CCC(C)(C)OC=O
barrier: 79.5 ± 0.3 kcal/mol
reaction energy: -18.6 ± 0.3 kcal/mol

reactant: O=C1NOC1(F)CBr
product: N=C=O.O=C(F)CBr
barrier: 38.2 ± 2.1 kcal/mol
reaction energy: -54.9 ± 0.6 kcal/mol

reactant: O=C1NOC1(F)CBr
product: O=C1NOCC1(F)Br
barrier: 59.9 ± 0.6 kcal/mol
reaction energy: -7.2 ± 0.6 kcal/mol

reactant: O=C1NOC1(F)CBr
product: O=C(NO)/C(F)=C/Br
barrier: 64.0 ± 0.6 kcal/mol
reaction energy: -5.5 ± 0.6 kcal/mol

reactant: O=C1NOC1(F)CBr
product: F.O=C1NO/C1=C\Br
barrier: 65.6 ± 0.6 kcal/mol
reaction energy: +17.3 ± 0.6 kcal/mol

reactant: O=C1NOC1(F)CBr
product: C=C(F)ONC(=O)Br
barrier: 66.2 ± 0.6 kcal/mol
reaction energy: -1.7 ± 0.6 kcal/mol

reactant: O=C1NOC1(F)CBr
product: OC1=NOC1(F)CBr
barrier: 68.5 ± 0.6 kcal/mol
reaction energy: +8.8 ± 0.6 kcal/mol

reactant: CCC1=CCSOO1
product: CCC(=O)C1CS1=O
barrier: 2.2 ± 0.6 kcal/mol
reaction energy: -53.1 ± 0.6 kcal/mol

reactant: CC(/C=C/N)OC#CSC#N
product: C/C=C\C(N)C(=C=O)SC#N
barrier: 7.4 ± 0.8 kcal/mol
reaction energy: -31.9 ± 0.8 kcal/mol

reactant: CC(/C=C/N)OC#CSC#N
product: C/C=C\C(N)OC#CSC#N
barrier: 27.9 ± 0.8 kcal/mol
reaction energy: +3.1 ± 0.8 kcal/mol